Calculated start, saddle point and product (gas phase, electronic energies; machine-learned potential, ±2 kJ/mol)

C=C[C@H]1C[C@H]1C(=C)C → CC1=CCC=CCC1 ([3,3] sigmatropic shift)

Start (Å)
C -0.50 -0.02 -1.82
C 0.62 -0.49 -0.95
C -0.79 -1.07 -0.79
C -1.59 -0.80 0.42
C -2.20 0.34 0.73
C 1.21 0.35 0.12
C 1.83 -0.41 1.26
C 1.18 1.68 0.09
H -0.88 0.97 -1.63
H -0.51 -0.31 -2.85
H 1.32 -1.18 -1.40
H -0.89 -2.08 -1.17
H -1.66 -1.63 1.12
H -2.17 1.20 0.07
H -2.74 0.45 1.66
H 1.08 -1.03 1.75
H 2.60 -1.08 0.89
H 2.27 0.26 1.99
H 0.73 2.22 -0.73
H 1.61 2.27 0.89

Saddle point (Å), 82 kJ/mol above the start
C -0.38 -0.14 -1.88
C 0.81 -0.43 -1.03
C -1.05 -1.06 -0.92
C -1.63 -0.65 0.28
C -1.71 0.68 0.66
C 1.14 0.27 0.13
C 1.99 -0.44 1.15
C 0.46 1.41 0.49
H -0.73 0.89 -1.85
H -0.32 -0.50 -2.90
H 1.38 -1.31 -1.29
H -1.01 -2.12 -1.15
H -1.83 -1.42 1.02
H -1.87 1.44 -0.09
H -2.06 0.93 1.65
H 1.36 -1.07 1.77
H 2.73 -1.08 0.67
H 2.52 0.27 1.79
H 0.07 2.07 -0.27
H 0.67 1.88 1.44

Product (Å), -98 kJ/mol from the start
C -0.14 -0.55 -1.85
C 1.04 -0.52 -0.91
C -1.46 -0.93 -1.21
C -1.92 -0.60 -0.00
C -1.28 0.28 1.04
C 1.08 0.24 0.18
C 2.24 0.25 1.12
C -0.10 1.11 0.54
H -0.25 0.42 -2.35
H 0.06 -1.27 -2.65
H 1.88 -1.15 -1.15
H -2.10 -1.55 -1.82
H -2.89 -1.00 0.27
H -2.06 0.95 1.42
H -0.98 -0.33 1.89
H 1.93 -0.04 2.13
H 3.02 -0.44 0.80
H 2.68 1.24 1.20
H -0.42 1.69 -0.32
H 0.19 1.82 1.32

Changing bonds at start, saddle and product (Å; atoms numbered as listed): C2–C3 1.53, 1.97, 2.55; C5–C8 3.69, 2.30, 1.53


C=C=COC(F)/N=C/C → C=C(C=O)C(C)/N=C/F ([3,3] sigmatropic shift)

Start (Å)
C 0.80 1.49 1.87
C -0.43 1.16 1.59
C -1.68 0.83 1.37
O -2.24 0.41 0.20
C -1.38 0.34 -0.90
F -2.19 0.35 -1.98
N -0.65 -0.89 -0.89
C 0.61 -0.78 -0.95
C 1.51 -1.96 -0.96
H 1.51 0.75 2.24
H 1.16 2.51 1.76
H -2.42 0.88 2.15
H -0.75 1.23 -0.94
H 1.09 0.21 -1.00
H 2.20 -1.90 -0.12
H 2.10 -1.97 -1.87
H 0.92 -2.88 -0.89

Saddle point (Å), 121 kJ/mol above the start
C 1.00 1.04 1.67
C -0.00 0.54 0.96
C -1.38 0.62 0.97
O -2.11 0.67 -0.11
C -1.39 0.47 -1.43
F -2.41 0.40 -2.30
N -0.70 -0.69 -1.27
C 0.44 -0.45 -0.60
C 1.24 -1.64 -0.17
H 1.99 0.61 1.62
H 0.89 1.93 2.27
H -1.95 0.35 1.85
H -0.83 1.40 -1.60
H 1.04 0.40 -0.96
H 2.02 -1.37 0.54
H 1.71 -2.09 -1.04
H 0.58 -2.38 0.29

Product (Å), -134 kJ/mol from the start
C 0.25 -0.53 2.08
C -0.18 0.15 1.01
C -1.33 1.06 1.20
O -1.76 1.80 0.34
C -1.17 -0.03 -2.05
F -2.03 -0.66 -2.86
N -0.52 -0.69 -1.21
C 0.41 0.07 -0.37
C 1.77 -0.60 -0.42
H 1.09 -1.20 2.04
H -0.26 -0.42 3.03
H -1.78 1.04 2.21
H -1.15 1.04 -2.23
H 0.50 1.10 -0.74
H 2.48 -0.08 0.21
H 2.14 -0.60 -1.45
H 1.69 -1.64 -0.10

Bond lengths, start to saddle to product (Å; atoms in order): O4–C5 1.39, 1.52, 3.07; C2–C8 3.36, 1.89, 1.51


C#CC[C@@H]1C[C@H]1/C=C\CC(=O)O → C#CC[C@@H]1C/C1=C\[C@@H]1CC1(O)O

Start (Å)
C 1.99 0.61 -0.53
C 0.69 1.35 -0.55
C 0.72 -0.07 -0.05
C 0.55 -0.31 1.39
C -0.04 -1.36 1.97
C 0.05 1.64 -1.89
C 0.56 2.88 -2.48
C 0.99 3.91 -2.93
C -0.64 -2.53 1.25
C -2.14 -2.42 1.19
O -2.79 -2.28 0.19
O -2.70 -2.49 2.42
H 2.40 0.30 -1.47
H 2.72 0.88 0.23
H 0.55 2.11 0.20
H 0.30 -0.81 -0.73
H 0.95 0.47 2.03
H -0.12 -1.37 3.05
H 0.24 0.82 -2.57
H -1.04 1.72 -1.77
H 1.36 4.82 -3.34
H -0.39 -3.45 1.78
H -0.28 -2.61 0.23
H -3.65 -2.39 2.29

Saddle point (Å), 266 kJ/mol above the start
C 1.22 0.12 -0.64
C 0.54 1.48 -0.58
C 0.10 0.40 0.30
C -0.14 0.23 1.65
C -0.10 -0.98 2.32
C -0.32 1.90 -1.76
C 0.47 2.47 -2.85
C 1.14 2.93 -3.74
C 0.40 -2.28 1.71
C -0.97 -2.26 1.22
O -1.30 -1.78 0.05
O -1.91 -2.95 1.89
H 1.03 -0.48 -1.53
H 2.22 0.03 -0.25
H 1.13 2.28 -0.15
H -0.90 -0.78 -0.04
H -0.62 1.06 2.18
H -0.50 -1.05 3.32
H -0.87 1.03 -2.12
H -1.06 2.63 -1.43
H 1.73 3.34 -4.52
H 0.62 -3.05 2.44
H 1.15 -2.16 0.94
H -2.76 -2.71 1.49

Product (Å), 198 kJ/mol from the start
C 1.37 0.15 -0.58
C 0.84 1.58 -0.49
C 0.38 0.54 0.43
C -0.37 0.23 1.48
C -0.53 -1.12 2.07
C -0.09 2.07 -1.59
C 0.65 2.59 -2.74
C 1.29 3.01 -3.67
C 0.32 -2.31 1.61
C -1.11 -2.25 1.24
O -1.49 -1.99 -0.07
O -1.94 -3.17 1.84
H 1.05 -0.45 -1.42
H 2.39 -0.03 -0.26
H 1.53 2.32 -0.11
H -1.36 -1.05 -0.23
H -0.98 1.01 1.92
H -0.84 -1.14 3.10
H -0.73 1.24 -1.91
H -0.74 2.85 -1.20
H 1.85 3.38 -4.49
H 0.61 -3.02 2.38
H 1.03 -2.13 0.83
H -2.84 -2.85 1.74

Changing bonds at start, saddle and product (Å; atoms numbered as listed): C3–H16 1.08, 1.58, 2.45; C5–C10 2.48, 1.90, 1.52; O11–H16 3.54, 1.08, 0.96